[1,3] hydrogen shift, calculated (gas phase, no zero-point energy; closed-shell steps only)

(reaction energy; kcal/mol)
CC#CN(C)CS → CC#C[NH+](C)C[S-]: +29.7 ± 0.5
CC(C)C(O)=C=C=C=S → CC(C)C(=O)C=C=C=S: -16.8 ± 0.6
CC1OC=C(F)C(=C=O)[SiH2]1 → CC1OC=C(F)C(C=O)=[SiH]1: +23.7 ± 0.7
FC12C(=S)CN=C1C=NC2=S → FC12C(=S)N=CC1=NC=C2S: -0.5 ± 0.8
CC(O)C(=O)C(=S)Br → C/C(O)=C(\O)C(=S)Br: -7.6 ± 0.6
CC(=O)C1C=COC1 → C=C(O)C1C=COC1: +10.9 ± 0.3